Calculated relative energies of isomers, kcal/mol (electronic energies, gas phase; best shapes found; ±0.7 kcal/mol)

| isomer | energy |
|---|---|
| C=CC(O/C=C/C#CC)ON=O | 0.0 |
| C=CC(O/C=C/C#CC)[N+](=O)[O-] | 2.2 |
| CC#C/C=C/O/C=C\CON=O | 2.7 |
| CC#C/C=C/OC1C=CON1O | 5.7 |
| C=C/C(O/C=C/C#CC)=[N+](/[O-])O | 12.3 |

| isomer | energy |
|---|---|
| C/C=N/CCN(C)C=O | 0.0 |
| C=C(C=O)NCCNC | 14.9 |
| CNC/C=N/C(C)=C\O | 18.3 |
| CNCC/N=C(/C)C=O | 20.1 |
| CNC/C=N\C(C)=C/O | 23.6 |
| C=N/C(C)=C\OCNC | 32.4 |

| isomer | energy |
|---|---|
| NC(CS)NC=S | 0.0 |
| N[C@@H]1CS[C@H](S)N1 | 1.3 |
| NC(CS)/N=C/S | 9.5 |
| N=CCSC(N)S | 13.6 |
| N[C@@H]1CS[C@H]([S-])[NH2+]1 | 20.1 |

| isomer | energy |
|---|---|
| C=C[C@@H]1O[C@@H]2ON1O[C@H]2CF | 0.0 |
| C=CC(O/C=C/CF)ON=O | 4.3 |
| C=CC(O/C=C/CF)[N+](=O)[O-] | 5.8 |
| O=NOC/C=C\O/C=C/CF | 6.8 |
| C=C/C(O/C=C/CF)=[N+](/[O-])O | 16.0 |

| isomer | energy |
|---|---|
| C=CC(OC/C=C\C=O)C(C)C | 0.0 |
| CC(C)/C=C/C[C@H](C=O)[C@H]1CO1 | 3.9 |
| C=C[C@@H](O/C=C\[C@H]1CO1)C(C)C | 19.2 |

| isomer | energy |
|---|---|
| O=C[C@H](Cl)C/C=C/[C@H]1CO1 | 0.0 |
| C=C/C(=C\CO)O/C=C\Cl | 5.2 |
| C=C[C@@H](O/C=C\Cl)[C@H]1CO1 | 19.3 |
| C=C[C-](/[O+]=C\CCl)C1CO1 | 57.4 |
| C=CC(/C=[O+]\[CH2-])O/C=C\Cl | 65.7 |